Easiest reactions found, calculated (gas phase, no zero-point energy; reactants and products apart; closed-shell steps only; machine-learned potential)

Reactions of CC(=N)C=O.NN
1. CC(=N)C(O)NN; barrier 22.7 ± 0.5 kcal/mol, energy change -18.7 ± 0.5 kcal/mol
2. CC(N)(C=O)NN; barrier 40.6 ± 0.6 kcal/mol, energy change -18.7 ± 0.5 kcal/mol

---

Reactions of C#[N+][O-].N=CCCN
1. NCCC1NC=NO1; barrier 12.0 ± 0.6 kcal/mol, energy change -40.6 ± 0.6 kcal/mol

---

Reactions of C=C(CC)N(C)C(=O)Cl
1. C/N=C(/O)Cl.C=C=CC; barrier 70.8 ± 0.6 kcal/mol, energy change 46.6 ± 0.6 kcal/mol
2. CCC(CC)=NC(=O)Cl; barrier 85.4 ± 0.6 kcal/mol, energy change -7.4 ± 0.6 kcal/mol
3. C/C=C1/COC(Cl)N1C; barrier 98.7 ± 0.6 kcal/mol, energy change 14.5 ± 0.7 kcal/mol

---

Reactions of CC(=N)[Si](C)(C)C
1. C[C]N[Si](C)(C)C; barrier 58.7 ± 0.5 kcal/mol, energy change 19.7 ± 0.5 kcal/mol
2. C[Si](C)(C)C.[C-]#[NH+]; barrier 68.2 ± 0.5 kcal/mol, energy change 21.3 ± 0.5 kcal/mol
3. CC1(C)N[Si]1(C)C; barrier 76.3 ± 0.5 kcal/mol, energy change 12.0 ± 0.5 kcal/mol
4. C.CC1=N[Si]1(C)C; barrier 83.1 ± 0.5 kcal/mol, energy change 27.9 ± 0.5 kcal/mol
5. C.C[Si](C)(C)C#N; barrier 93.8 ± 0.5 kcal/mol, energy change -9.3 ± 0.5 kcal/mol
6. CNC(C)=[Si](C)C; barrier 105.5 ± 0.5 kcal/mol, energy change 41.9 ± 0.5 kcal/mol

---

Reactions of CCC(N)NS.CN(C)/C=N/S
1. CCC(NS)N/C=N/S.CNC; barrier 49.5 ± 0.8 kcal/mol, energy change 1.1 ± 0.8 kcal/mol
2. C[C@H]([C@H](N)NS)[C@@H](NS)N(C)C; barrier 77.8 ± 0.9 kcal/mol, energy change -6.2 ± 0.8 kcal/mol

---

Reactions of COC/C(OC#N)=C(/C)OS
1. COCC(OC#N)/C(C)=[O+]\[S-]; barrier 32.7 ± 0.8 kcal/mol, energy change 11.4 ± 0.8 kcal/mol
2. COC=C=C(C)OS.N=C=O; barrier 49.6 ± 0.8 kcal/mol, energy change 0.1 ± 0.8 kcal/mol
3. COC/C(N=C=O)=C(/C)OS; barrier 66.1 ± 2.1 kcal/mol, energy change -31.9 ± 0.8 kcal/mol
4. COC1N[C]O/C1=C(\C)OS; barrier 66.4 ± 0.8 kcal/mol, energy change 5.4 ± 0.8 kcal/mol
5. COC=C=C(C)OS.N#CO; barrier 68.7 ± 0.8 kcal/mol, energy change 24.8 ± 0.8 kcal/mol

---

Reactions of N=CCC=O.NN
1. N=CCC(O)NN; barrier 25.9 ± 0.5 kcal/mol, energy change -17.5 ± 0.5 kcal/mol
2. NNC(N)CC=O; barrier 37.8 ± 0.5 kcal/mol, energy change -21.1 ± 0.5 kcal/mol

---

Reactions of C=C[C@](C)(S)[C@@](C)(O)OC
1. C=CC(C)(S)C(C)=O.CO; barrier 45.4 ± 0.7 kcal/mol, energy change 13.2 ± 0.7 kcal/mol
2. C=CC(=C)C(C)(O)OC.S; barrier 64.2 ± 2.1 kcal/mol, energy change 20.8 ± 0.7 kcal/mol
3. C/C=C(/C)S.C=C(O)OC; barrier 66.1 ± 0.7 kcal/mol, energy change 21.0 ± 0.7 kcal/mol
4. C=CC(C)(S)C(=C)OC.O; barrier 68.5 ± 0.7 kcal/mol, energy change 21.2 ± 0.7 kcal/mol
5. CO[C@]1(C)O[C@@H](C)[C@]1(C)S; barrier 69.0 ± 0.8 kcal/mol, energy change 4.2 ± 0.7 kcal/mol
6. C=CC(C)S.COC(C)=O; barrier 75.5 ± 0.7 kcal/mol, energy change -0.9 ± 0.7 kcal/mol

---

Reactions of CC(=N)[Si](C)(C)C.c1cc[nH]c1
1. C.C[Si](C)(C)C(=N)n1cccc1; barrier 85.8 ± 0.8 kcal/mol, energy change -6.2 ± 0.8 kcal/mol

---

Reactions of C=C/C=C/C.C[SiH2]C(C)N
1. C/C=C\[C@H](C)[Si@H](C)[C@H](C)N; barrier 32.8 ± 0.7 kcal/mol, energy change -27.1 ± 0.7 kcal/mol
2. CC/C=C\C[Si@H](C)[C@H](C)N; barrier 33.5 ± 0.7 kcal/mol, energy change -28.3 ± 0.7 kcal/mol

---

Reactions of BCC(C)(O)O.C=NC(=O)Cl
1. C=NC(Cl)OBCC(C)(O)O; barrier 3.7 ± 0.8 kcal/mol, energy change -44.2 ± 0.8 kcal/mol
2. BCC(O)(O)CO/C(Cl)=N\C; barrier 65.2 ± 0.8 kcal/mol, energy change 1.4 ± 0.8 kcal/mol
3. BCC(O)(O)CCNC(=O)Cl; barrier 65.5 ± 0.8 kcal/mol, energy change -32.9 ± 0.8 kcal/mol

---

Reactions of C=P(C)(C)C.CC(=N)[SiH3]
1. C/C([SiH3])=N/P(C)(C)(C)C; barrier 14.4 ± 0.6 kcal/mol, energy change -6.0 ± 0.6 kcal/mol
2. C=C([SiH3])NP(C)(C)(C)C; barrier 16.1 ± 0.6 kcal/mol, energy change -10.9 ± 0.6 kcal/mol
3. CC1([SiH3])NCP1(C)(C)C; barrier 40.3 ± 0.6 kcal/mol, energy change 0.3 ± 0.6 kcal/mol